[1,6] hydrogen shift: 4 computed examples (electronic energies, gas phase; closed-shell steps only; ±0.7 kcal/mol)

barrier in kcal/mol
- C#CC#CS/C(F)=N\NC → C#C/C=[C-]/[S+]=C(F)\N=N\C: 41.7
- CN/C=C/S[C@@H]1O[Si@@H]1O → CNC/C=[S+]/[C@@H]1O[Si@@H]1[O-]: 53.9
- CN(N)C#CN=C=O → C=[N+](N)C#C/N=C/[O-]: 77.5
- CN(N)C#CN=C=O → C[N+](=N)C#C/N=C/[O-]: 80.1